Calculated start, saddle point and product (gas phase, electronic energies; machine-learned potential, ±0.6 kcal/mol)

C=CC(C)(Cl)CCCl → C=C/C(C)=C/CCl.Cl (loss of hydrogen chloride)

18
reactant, positions in Å
C 1.226 -0.373 1.911
C 0.137 0.309 1.570
C -0.276 0.735 0.191
C -1.740 0.400 -0.049
Cl -0.167 2.563 0.228
C 0.630 0.286 -0.961
C 0.290 -1.032 -1.634
Cl 0.431 -2.477 -0.592
H 1.414 -0.614 2.947
H 1.945 -0.725 1.188
H -0.552 0.630 2.344
H -2.354 0.864 0.719
H -1.880 -0.681 0.002
H -2.069 0.762 -1.022
H 0.542 1.035 -1.749
H 1.671 0.295 -0.640
H -0.728 -1.032 -2.013
H 0.970 -1.195 -2.465

18
transition state, 44.0 kcal/mol above the reactant
C 1.446 0.175 2.068
C 0.248 0.563 1.606
C -0.269 0.137 0.328
C -1.731 -0.039 0.189
Cl -0.297 2.722 -0.726
C 0.601 -0.119 -0.773
C 0.141 -0.981 -1.911
Cl 0.018 -2.704 -1.418
H 1.771 0.460 3.058
H 2.105 -0.458 1.491
H -0.415 1.154 2.221
H -2.271 0.489 0.968
H -1.929 -1.114 0.268
H -2.073 0.300 -0.785
H 0.478 1.030 -1.083
H 1.649 -0.226 -0.515
H -0.835 -0.692 -2.284
H 0.855 -0.945 -2.726

18
product, +10.6 kcal/mol relative to the reactant
C 1.418 -0.231 2.264
C 0.336 0.317 1.707
C -0.209 -0.056 0.390
C -1.707 -0.083 0.309
Cl -0.458 2.908 -1.670
C 0.619 -0.337 -0.633
C 0.208 -0.781 -1.992
Cl 0.339 -2.573 -2.126
H 1.766 0.087 3.236
H 1.967 -1.019 1.768
H -0.224 1.064 2.261
H -2.113 0.898 0.562
H -2.100 -0.794 1.037
H -2.078 -0.363 -0.672
H -0.008 1.895 -1.017
H 1.687 -0.274 -0.459
H -0.818 -0.529 -2.235
H 0.863 -0.380 -2.758

Changing bonds at start, saddle and product (Å; atoms numbered as listed): C3-Cl5 1.83, 2.79, 3.62; C6-H15 1.09, 1.20, 2.35; Cl5-H15 2.60, 1.89, 1.29